Lowest calculated barriers found (gas phase, electronic energies; reactants and products apart)

From C[C@@H]1[C@@H]([SiH3])N1[C@@H](C)Cl
- C/C=C/N([SiH3])C(C)Cl: energy change -24.3 ± 0.6 kcal/mol   Ea = 53.0 ± 0.6 kcal/mol
- C/C=N/[C@H]([SiH3])[C@@H](C)Cl: energy change -13.7 ± 0.6 kcal/mol   Ea = 54.5 ± 0.6 kcal/mol
- C/C(Cl)=N\C(C)C[SiH3]: energy change -16.3 ± 0.6 kcal/mol   Ea = 66.8 ± 2.1 kcal/mol

---

From CCOS(C)(=O)=O.CS
- CCOS(C)(=O)(O)SC: energy change 41.5 ± 0.6 kcal/mol   Ea = 43.2 ± 0.6 kcal/mol  (addition)
- CCOS(C)(O)OSC: energy change 42.8 ± 0.7 kcal/mol   Ea = 76.6 ± 0.6 kcal/mol  (addition)
- CCOS(C)=O.CSO: energy change 26.1 ± 0.6 kcal/mol   Ea = 82.2 ± 2.1 kcal/mol